Retro-[2+2] cycloaddition, calculated (electronic energies, gas phase; products apart; closed-shell steps only)

barrier, reaction energy in kcal/mol
- CC1=C[SiH](C)S1 → C#CC.C[SiH]=S: 45.2 ± 0.4, 43.5 ± 0.4
- CC(O)(C#N)C1CCC1 → C=C.C=CC(C)(O)C#N: 70.0 ± 2.1, 24.9 ± 0.6
- O/C=C/N1COC1Cl → C=N/C=C/O.O=CCl: 36.1 ± 0.6, -6.7 ± 0.6
- CP(C)CC(O)(C#N)C1CCC1 → C=C.C=CC(O)(C#N)CP(C)C: 72.4 ± 2.2, 25.9 ± 0.8
- CCSC1(F)CCC1=C=O → C=C(F)SCC.C=C=C=O: 60.7 ± 2.1, 37.6 ± 0.7
- C=CC(=O)CC1CCC1 → C=C.C=CCC(=O)C=C: 68.8 ± 2.0, 23.4 ± 0.4
- O=C1C[C@H]2SC[C@@H]12 → C1=CSC1.C=C=O: 42.6 ± 0.6, 26.2 ± 0.5
- C=C([C@H](C)OC)P1SC[C@@H]1C → C=C(P=S)C(C)OC.C=CC: 51.4 ± 2.1, 18.7 ± 0.8
- C[Si@]1(N)NC[C@]1(O)F → C=C(O)F.C[Si](=N)N: 63.0 ± 0.6, 36.7 ± 0.6
- C[C@]1([SiH3])CC[C@H]1CF → C=C(C)[SiH3].C=CCF: 63.1 ± 2.1, 21.6 ± 0.6
- CC1CN(C#N)C1=O → C=CC.N#CN=C=O: 48.6 ± 0.6, 16.5 ± 0.6
- N#CC(O)CC1CCC1 → C=C.C=CCC(O)C#N: 69.3 ± 2.1, 21.8 ± 0.6